Isomers, calculated energies in kcal/mol (gas phase, no zero-point energy; best shapes found; ±0.6 kcal/mol)

C=C1CN=NC(O)C1=O  0
C=C(CN=N)C(=O)C=O  11
CC(=C=O)C/N=N\C=O  17
O=C=C1CN(/N=C/O)C1  25

CCO[C@]1(C)NC[C@H](C)C1=O  0
C=NC(C)(OCC)C(=O)CC  17
C=NC(C)(OCC)/C(O)=C/C  27

OC[C@H]1CCC=C[C@H](Br)C1  0
C=C[C@H](Br)C[C@@H]1CCOC1  10
C=C[C@H](CO)C[C@@H](Br)C=C  18
C=C[C@H](Br)C[C@H]1CO[C@H]1C  25

CCC(C)S(=O)(=O)Br  0
CC(Br)CS(C)(=O)=O  3
CCC(Br)S(C)(=O)=O  6
C=S(=O)(O)C(Br)CC  52
CCC(Br)=S(C)(=O)O  54
CS1(=O)(O)CCC1Br  63

CC1=NNCC(=O)C(S)C1  0
C=C1OC[C@](C)(N=N)[C@H]1S  19
CC1=NNC/C(=C/S)OC1  20
CC1=N[NH2+]C/C(=C/[S-])OC1  55

N[C@]1(S)OC[SiH2]O[C@H]1O  0
NC(S)(OC[SiH3])C(=O)O  23
[NH3+]C([S-])(OC[SiH3])C(=O)O  37
NC1(OC[SiH3])SC1(O)O  43